Lowest calculated barriers found (gas phase, no zero-point energy; products apart; closed-shell steps only)

{
  "reactant": "CC=C=CCl",
  "reactions_kcal_mol": [
    {
      "product": "C#CC=C.Cl",
      "reaction_energy": 16.4,
      "barrier": 57.5,
      "error": 0.3,
      "type": "loss of hydrogen chloride"
    },
    {
      "product": "C#CC(C)Cl",
      "reaction_energy": 0.6,
      "barrier": 57.5,
      "error": 0.4,
      "type": "[1,3] shift of a group"
    },
    {
      "product": "CC1C=C1Cl",
      "reaction_energy": 20.2,
      "barrier": 69.1,
      "error": 2.0
    },
    {
      "product": "C=C/C=C/Cl",
      "reaction_energy": -15.2,
      "barrier": 70.5,
      "error": 0.4,
      "type": "[1,3] hydrogen shift"
    },
    {
      "product": "C=CC#CCl.[H][H]",
      "reaction_energy": 41.1,
      "barrier": 81.7,
      "error": 0.4,
      "type": "loss of hydrogen"
    }
  ]
}

{
  "reactant": "O=C(F)C(Cl)=C=CO",
  "reactions_kcal_mol": [
    {
      "product": "O=C/C=C(\\Cl)C(=O)F",
      "reaction_energy": -22.5,
      "barrier": 46.1,
      "error": 0.6,
      "type": "[1,3] hydrogen shift"
    },
    {
      "product": "O=CC1=C(Cl)C1(O)F",
      "reaction_energy": 27.1,
      "barrier": 46.1,
      "error": 0.6
    },
    {
      "product": "O/C=C1\\OC(F)=C1Cl",
      "reaction_energy": 29.5,
      "barrier": 53.8,
      "error": 0.6,
      "type": "ring closure (ring of 4)"
    },
    {
      "product": "OC#C/C(Cl)=C(\\O)F",
      "reaction_energy": 26.1,
      "barrier": 58.1,
      "error": 0.6,
      "type": "[1,5] hydrogen shift"
    },
    {
      "product": "Oc1cc(Cl)c(F)o1",
      "reaction_energy": -10.9,
      "barrier": 58.3,
      "error": 0.6
    },
    {
      "product": "F.O=C=C(Cl)C#CO",
      "reaction_energy": 40.7,
      "barrier": 74.3,
      "error": 0.6,
      "type": "loss of hydrogen fluoride"
    }
  ]
}

{
  "reactant": "CC=C=CC(C)C",
  "reactions_kcal_mol": [
    {
      "product": "C#CCC.C=CC",
      "reaction_energy": 26.7,
      "barrier": 60.4,
      "error": 0.3,
      "type": "loss of propene"
    },
    {
      "product": "C/C=C/[C@@H]1C[C@H]1C",
      "reaction_energy": -5.2,
      "barrier": 61.2,
      "error": 2.0
    },
    {
      "product": "C/C=C/C(C)=C/C",
      "reaction_energy": -16.0,
      "barrier": 89.2,
      "error": 0.3,
      "type": "[1,3] shift of a group"
    },
    {
      "product": "C[C@@H]1C=C[C@H](C)C1",
      "reaction_energy": -26.7,
      "barrier": 106.7,
      "error": 0.3
    }
  ]
}

{
  "reactant": "CCC=C=CCCl",
  "reactions_kcal_mol": [
    {
      "product": "C=C/C(Cl)=C/CC",
      "reaction_energy": -15.6,
      "barrier": 48.6,
      "error": 0.5,
      "type": "[1,3] shift of a group"
    },
    {
      "product": "C=CC#CCC.Cl",
      "reaction_energy": 14.8,
      "barrier": 48.9,
      "error": 0.5,
      "type": "loss of hydrogen chloride"
    },
    {
      "product": "ClC/C=C\\C1CC1",
      "reaction_energy": -4.0,
      "barrier": 59.1,
      "error": 2.1
    },
    {
      "product": "C#CCCCl.C=C",
      "reaction_energy": 27.8,
      "barrier": 60.2,
      "error": 0.5,
      "type": "loss of ethylene"
    }
  ]
}